Computed barriers and reaction energies (electronic energies, gas phase; products apart; closed-shell steps only; machine-learned potential)

CS[C:1]#C[CH:2](C)[SiH3:3]>>CS[C:1](=C=[CH:2]C)[SiH3:3]
broken C2–Si3; formed C1–Si3
barrier 43.0 ± 0.5 kcal/mol, energy change -5.5 ± 0.5 kcal/mol

CC([SiH3])[C:3]#C[S:2][CH3:1]>>CC([SiH3])[C:3](=C=[S:2])[CH3:1]
broken C1–S2; formed C1–C3
barrier 62.3 ± 2.1 kcal/mol, energy change -12.8 ± 0.5 kcal/mol

* * *

CC(C)C1=C(N)C[O:1][CH2:2]1>>CC(C)C(C(=[NH2+])C[O-:1])=[CH2:2]
broken O1–C2
barrier 55.3 ± 0.6 kcal/mol, energy change +49.1 ± 0.7 kcal/mol

C[CH:1](C1=C([NH2:3])COC1)[CH3:2]>>C/[CH:1]=C1/COCC1=[NH:3].[CH4:2]
broken C1–C2, N3–H4; formed C2–H4
barrier 73.3 ± 0.6 kcal/mol, energy change +17.9 ± 0.6 kcal/mol

CC(C)[C:1]1=C([NH2:2])COC1>>CC(C)[CH:1]1COCC1=[NH:2]
broken N2–H3; formed C1–H3
barrier 79.3 ± 0.6 kcal/mol, energy change -1.4 ± 0.6 kcal/mol